Calculated relative energies of isomers, eV (gas phase, electronic energies; best shapes found; machine-learned potential, ±0.02 eV)

isomer,energy
ClC[C@@H]1BC[C@@H]1CBr,0.00
BC(CCl)C(=C)CBr,0.08
B[C@@]1(CCl)C[C@@H]1CBr,0.21
C[C@@]1(CBr)B[C@H]1CCl,0.54

---

isomer,energy
OC1CCN[SiH2]O1,0.00
O=C(O)CCN[SiH3],0.89
OC1CCN([SiH3])O1,3.33
O=CCCN(O)[SiH3],3.65

---

isomer,energy
NSC(=O)CC(=O)O,0.00
NOC(=S)CC(=O)O,1.63
OC1(O)CC(=S)ON1,1.94

---

isomer,energy
CC(=N)NC(=O)F,0.00
CC1NN1C(=O)F,2.17
C[C@@H]1N[C@@]2(F)ON12,3.71
CC1[N-]OC(F)=[NH+]1,4.29